Easiest reactions found, calculated (gas phase, no zero-point energy; closed-shell steps only)

**COC1=NNC(=C=C=O)C1**
  COC1=NN=C(C=C=O)C1   activation energy 192 ± 3 kJ/mol; ΔE -39 ± 3 kJ/mol
  COC1C=C(C#C[O-])[NH+]=N1   activation energy 248 ± 3 kJ/mol; ΔE +208 ± 9 kJ/mol
  COc1cc(C=C=O)[nH]n1   activation energy 250 ± 3 kJ/mol; ΔE -86 ± 3 kJ/mol
  COC1=[NH+]N=C(C#C[O-])C1   activation energy 297 ± 3 kJ/mol; ΔE +111 ± 3 kJ/mol
  COC1=[N+]=NC(C#C[O-])C1   activation energy 300 ± 3 kJ/mol; ΔE +260 ± 9 kJ/mol